Computed reactions, easiest found (gas phase, electronic energies; reactants and products apart; closed-shell steps only; from a machine-learned potential)

Reactions of C=C(N)C(N)O.NC(P)C(=O)F
* N=C(C[C@](O)(F)[C@H](N)P)[C@H](N)O, barrier 31 ± 1 kcal/mol, reaction energy -11 ± 1 kcal/mol
* C[C@](N)(P[C@H](N)C(=O)F)[C@@H](N)O, barrier 37 ± 1 kcal/mol, reaction energy -24 ± 1 kcal/mol

---

Reactions of C=C1CC2C=C1CN2
* C=C1CC=CC12CN2, barrier 21 ± 2 kcal/mol, reaction energy -65 ± 2 kcal/mol
* C=C1C[C@H]2N[C@H]2C1=C, barrier 22 ± 2 kcal/mol, reaction energy -68 ± 2 kcal/mol
* C=C1C[C@H]2N[C@H]3[C@@H]1[C@H]32, barrier 58 ± 2 kcal/mol, reaction energy -56 ± 2 kcal/mol

---

Reactions of O=C(F)[C@]1(C#CF)[C@H]2S[C@]21Cl
* O=C(F)/C(C#CF)=C(\Cl)C=S, barrier 21 ± 2 kcal/mol, reaction energy -30 ± 1 kcal/mol

---

Reactions of BO[C@H](OC)[C@H](C)ON
* C[C@H](ON)[C@@H]1OBCO1.[H][H], barrier 48 ± 1 kcal/mol, reaction energy 9 ± 1 kcal/mol